Calculated reaction energies (gas phase, no zero-point energy; products apart; closed-shell steps only; ±1.8 kJ/mol)

C/N=C1\OCNCC1=N
1. C=NCC(=N)C(=O)NC; energy change -40 kJ/mol
2. C=NCC(=N)/C(O)=N/C; energy change 21 kJ/mol
3. C=C(N)/C(=N/C)OC=N; energy change 20 kJ/mol
4. C/N=C/C(=N)CNC=O; energy change -36 kJ/mol
5. C=NCO/C(C=N)=N\C; energy change 97 kJ/mol
6. C/N=C(/C#N)OCNC; energy change 39 kJ/mol

C[C@@H](CCS)[C@@H]1CO1
1. CC(CC=O)CCS; energy change -89 kJ/mol
2. CC(=O)C(C)CCS; energy change -117 kJ/mol

CCC(F)CN
1. C/C=C/CN.F; energy change 65 kJ/mol  (loss of hydrogen fluoride)
2. CC/C=C/N.F; energy change 50 kJ/mol  (loss of hydrogen fluoride)
3. CC/C=C\N.F; energy change 49 kJ/mol  (loss of hydrogen fluoride)
4. C/C=C\CN.F; energy change 72 kJ/mol  (loss of hydrogen fluoride)
5. CCC1CN1.F; energy change 108 kJ/mol  (loss of hydrogen fluoride)
6. CC[C-](F)C[NH3+]; energy change 300 kJ/mol  ([1,3] hydrogen shift)
7. C=C(F)CC.N; energy change 59 kJ/mol  (loss of ammonia)
8. F.NCC1CC1; energy change 96 kJ/mol  (loss of hydrogen fluoride)
9. C=CCN.CF; energy change 132 kJ/mol  (loss of fluoromethane)
10. C=N.CCCF; energy change 107 kJ/mol